Calculated relative energies of isomers, kcal/mol (gas phase, no zero-point energy; best shapes found; ±0.6 kcal/mol)

N[C@@H]1C=CN[C@@H](F)C1  0
N[C@@H]1CC=N[C@@H](F)C1  2
C=NC(F)CC(=C)N  17
CC(F)/N=C\CC=N  19
C/C=N\C(F)CC=N  19
C=CNC(F)/C=C/N  19

CC1CCCN=CN1S  0
C=NCCC/C(C)=N/S  8
C=NCC/C=C(\C)NS  18
C=NCCCC(=C)N=[SH2]  61

O=C1PCC=C2CCN12  0
OC1=PCC=C2CCN21  14
O=C=PC/C=C1/CCN1  23
[O-]C1=PCCC2=[N+]1CC2  25
C=C=CCPC(=O)N=C  36

N=C(F)/C(Cl)=N/Br  0
FC1(Br)NN=C1Cl  21
FC1=C(Cl)N(Br)N1  52

O=NCCC(=O)OOCl  0
C=C(CON=O)OOCl  31
O=NOC1(OOCl)CC1  35

CC1=C(S)C(N)OC1  0
C/C(=C\S)COC=N  12
C/C(CO)=C(\S)C=N  12
C[C@@H]1CO[C@H]2N[C@@]12S  21